Calculated reactions (gas phase, electronic energies; relative to separate molecules; closed-shell steps only; machine-learned potential)

**CN1OSC1=O.CO[C@H]1N[C@H]1Cl**
1. CO[C@@H]1[C@H](Cl)N1C(=O)N(C)OS; barrier 35 ± 1 kcal/mol
2. CO[C@@H]1[C@H]2O/C(=[N+](\C)[O-])SN12.Cl; barrier 38 ± 1 kcal/mol

**NC1=C=C(Br)SCC1**
1. N=C1C=C(Br)SCC1; barrier 30 ± 1 kcal/mol
2. NC1=C=C=[S+]CC1.[Br-]; barrier 42 ± 1 kcal/mol
3. C=C(N)C#CBr.C=S; barrier 49 ± 1 kcal/mol
4. C=C.NC#CC(=S)Br; barrier 49 ± 1 kcal/mol
5. C=C/C(N)=C/C(=S)Br; barrier 74 ± 1 kcal/mol

**C[Si](C)(Cl)CCC#N.[CH2-][S+](C)C**
1. [CH2-][S+](C)CC(=N)CC[Si](C)(C)Cl; barrier 21 ± 1 kcal/mol
2. [CH2-][S+](C)CN[C]CC[Si](C)(C)Cl; barrier 87 ± 1 kcal/mol

**O=C(CO)N1CC1**
1. OCC1=NCCO1; barrier 45 ± 1 kcal/mol
2. OC1(N2CC2)CO1; barrier 54 ± 1 kcal/mol
3. C=C/N=C(\O)CO; barrier 56 ± 2 kcal/mol
4. O/C=C(/O)N1CC1; barrier 73 ± 1 kcal/mol
5. C1=NC1.O=CCO; barrier 86 ± 1 kcal/mol

**NC1C(=O)CC1=C=O**
1. N=CC(=O)CC=C=O; barrier 38 ± 2 kcal/mol
2. C=C=O.NC=C=C=O; barrier 55 ± 1 kcal/mol

**CC#CB(C)CC**
1. C=C.CBC#CC; barrier 37 ± 1 kcal/mol
2. C=C.CB=C=CC; barrier 67 ± 1 kcal/mol

**CCC(=N)SN.CCC(Br)NP**
1. CC[C@H](Br)NPN[C@@H](CC)SN; barrier 43 ± 1 kcal/mol
2. CCC(Br)[NH+]=P.CCC=N.N[S-]; barrier 58 ± 2 kcal/mol
3. CCC(=N)CCC(Br)NP.NS; barrier 87 ± 1 kcal/mol

**COCC1(OC)C[SiH2]1**
1. [CH2-]/[O+]=C(/COC)[SiH2]C; barrier 53 ± 2 kcal/mol
2. COCC1([OH+]C)C[SiH-]1; barrier 57 ± 1 kcal/mol
3. COCC(=O)C[SiH2]C; barrier 63 ± 2 kcal/mol
4. C=C(COC)[SiH2]OC; barrier 65 ± 2 kcal/mol
5. CO.COCC1=C[SiH2]1; barrier 67 ± 1 kcal/mol

**C=C(F)C(C)C.[C-]#[N+]/C=C(\C)Cl**
1. [CH]N(/C=C(\C)Cl)CC(F)=C(C)C; barrier 45 ± 1 kcal/mol

**NC(O)CN=O**
1. C=NO.NC=O; barrier 24 ± 1 kcal/mol
2. C=NO.N=CO; barrier 28 ± 1 kcal/mol
3. C=[NH+][O-].NC=O; barrier 31 ± 1 kcal/mol
4. N/C=C\N=O.O; barrier 52 ± 1 kcal/mol
5. N/C=C/N=O.O; barrier 53 ± 1 kcal/mol

**C=C(C)N1OC=C1F.C=CCP(C)N**
1. C=C(CCCCP(C)N)N1OC=C1F; barrier 37 ± 1 kcal/mol

**COC(N=O)C1(C)CC1**
1. C=C1CC1.CO/C=N/O; barrier 56 ± 1 kcal/mol
2. CC1=CC1.CO/C=N/O; barrier 60 ± 1 kcal/mol
3. CO/C(=N/O)C1(C)CC1; barrier 62 ± 1 kcal/mol
4. COCC/C(C)=C\N=O; barrier 77 ± 1 kcal/mol